[R]CC=[OH+]: calculated barriers for 5 substituents R (gas phase, no zero-point energy; closed-shell steps only; lowest routes found; from a machine-learned potential, ±1.2 kJ/mol)

R = cyano: N#CCC=[OH+] → N#C/C=C\[OH2+]

barrier, kJ/mol
CC(C)CC=[OH+] → CC(C)/C=C\[OH2+]: 256
CC(C)(C)CC=[OH+] → CC(C)(C)/C=C\[OH2+]: 264
[OH+]=CCF → [OH2+]/C=C\F: 269
OB(O)CC=[OH+] → OB(O)/C=C\[OH2+]: 272
N#CCC=[OH+] → N#C/C=C\[OH2+]: 289